Lowest calculated barriers found (electronic energies, gas phase; reactants and products apart)

COCCOC(=O)OC.O
* COCCOC(O)(O)OC, Ea = 45.3 ± 0.4 kcal/mol   energy change 6.7 ± 0.4 kcal/mol  (addition)
* COC(=O)O.COCCO, Ea = 51.8 ± 0.4 kcal/mol   energy change 1.0 ± 0.4 kcal/mol

---

CCC1=CP(C)CC(C)=N1
* CCC1=NC(C)=CP(C)C1, Ea = 46.9 ± 0.7 kcal/mol   energy change -0.1 ± 0.7 kcal/mol  ([1,5] hydrogen shift)
* CCC1=NC(C)(C)CP=C1, Ea = 53.1 ± 0.7 kcal/mol   energy change 6.6 ± 0.7 kcal/mol  ([1,5] shift of a group)
* CCC1=N[C@@H](C)[C@@H]2[C@H]1P2C, Ea = 65.6 ± 0.7 kcal/mol   energy change 6.2 ± 0.7 kcal/mol
* C=C1CP(C)C=C(CC)N1, Ea = 66.2 ± 0.7 kcal/mol   energy change 2.5 ± 0.7 kcal/mol  ([1,3] hydrogen shift)
* CCC1=N[C@@H](C)CP2C[C@H]12, Ea = 67.2 ± 2.1 kcal/mol   energy change 7.7 ± 0.7 kcal/mol
* C=PC/C(CC)=N\C(=C)C, Ea = 70.1 ± 0.7 kcal/mol   energy change 30.7 ± 0.7 kcal/mol